[1,3] hydrogen shift: 25 computed examples (gas phase, electronic energies; closed-shell steps only; machine-learned potential)

(barrier, reaction energy; kcal/mol)
C/N=C/CC=O → C/N=C/C=C/O: 63.5 ± 0.4, 2.6 ± 0.4
CC(C)O/N=C/P → CC(C)ONC=P: 44.1 ± 0.5, 7.0 ± 0.5
CCC/C(CCO)=N/C → CC/C=C(/CCO)NC: 69.9 ± 0.6, 4.5 ± 0.6
CC(C)/C=N/CBr → CC(C)=CNCBr: 73.9 ± 0.5, 1.0 ± 0.5
C/N=C(/CN)CC=O → C/N=C(\C=C/O)CN: 65.9 ± 0.6, 5.2 ± 0.6
C/N=C(/N)Cc1ccc(OC)cc1 → CNC(=N)Cc1ccc(OC)cc1: 44.7 ± 0.9, -2.8 ± 0.9
C/N=C(/COC(C)=O)c1ccco1 → C=C(O)OC/C(=N/C)c1ccco1: 74.7 ± 0.9, 26.4 ± 0.9
C/N=C(/Cc1ccncc1)C(N)=O → C/N=C(/Cc1ccncc1)C(=N)O: 47.9 ± 0.9, 12.8 ± 0.9
C/N=C(\COC(F)(F)F)N(C)C → CN/C(=C/OC(F)(F)F)N(C)C: 73.0 ± 0.8, 7.9 ± 0.8
CN/C=N/OC(C)C → C/N=C/NOC(C)C: 50.7 ± 0.6, 7.1 ± 0.6
C/N=C/CP(C)C → CN/C=C\P(C)C: 65.7 ± 0.5, 2.2 ± 0.5
CC/C(C)=N/C → C/C=C(\C)NC: 65.3 ± 0.4, 3.6 ± 0.4
C/N=C(\CCOC)C(N)=O → C/N=C(\CCOC)C(=N)O: 49.2 ± 0.7, 15.0 ± 0.7
C/N=C(\F)CC(F)(F)F → CN/C(F)=C/C(F)(F)F: 65.6 ± 0.6, 9.4 ± 0.6
CN=C(C)C → C=C(C)NC: 64.2 ± 0.4, 2.4 ± 0.4
C/N=C(/C)P(C)C → C=C(NC)P(C)C: 65.5 ± 0.5, 1.2 ± 0.5
C=C/C(CCCO)=N\C → C=C/C(=C/CCO)NC: 67.6 ± 0.6, 0.8 ± 0.6
C/N=C(/C[Si](C)(C)C)C(=O)OC → CN/C(=C\[Si](C)(C)C)C(=O)OC: 58.9 ± 0.8, 1.7 ± 0.8
CC(CF)C(=O)CO → C/C(CF)=C(/O)CO: 70.1 ± 0.6, 11.9 ± 0.6
C/N=C(/C)CN → C=C(CN)NC: 64.4 ± 0.4, -1.4 ± 0.4
C/N=C(/O)Cc1ccc(N)cc1 → CNC(=O)Cc1ccc(N)cc1: 31.8 ± 0.8, -15.1 ± 0.8
C/N=C(/CC(N)=O)S(C)(=O)=O → C=S(=O)(O)/C(CC(N)=O)=N\C: 63.3 ± 0.8, 42.6 ± 0.8
C/N=C(/O)CCO → CNC(=O)CCO: 32.2 ± 0.5, -16.3 ± 0.5
C=NC(=C=NC)C(=C)O → C=NC(=C=NC)C(C)=O: 54.1 ± 0.6, -12.9 ± 0.6
C/N=C(\COC)CC(C)=O → CN/C(=C\C(C)=O)COC: 51.7 ± 0.7, -10.2 ± 0.7